Calculated reactions, lowest barriers found (electronic energies, gas phase; relative to separate molecules; products apart, ions in contact; closed-shell steps only)

# C#C[C@@]1(ON=S)CC[C@H]1C
→ C#C[C@@]1(OS#N)CC[C@H]1C: barrier 34.9 ± 2.1 kcal/mol   ΔE = -21.8 ± 0.7 kcal/mol  ([1,2] shift of a group)
→ C#CC1=C(C)CC1.O=NS: barrier 43.8 ± 0.7 kcal/mol   ΔE = 11.8 ± 0.7 kcal/mol
→ C#CC1=CCC1C.O=NS: barrier 45.3 ± 0.7 kcal/mol   ΔE = 15.1 ± 0.7 kcal/mol
→ C=C=C(CCC=C)ON=S: barrier 47.2 ± 0.7 kcal/mol   ΔE = 2.2 ± 0.7 kcal/mol

# CC1=CC(C)C(CO)=C1C
→ CC1=C(C)C(C)(CO)C=C1: barrier 49.6 ± 0.4 kcal/mol   ΔE = 0.4 ± 0.4 kcal/mol  ([1,5] shift of a group)
→ C=C1[C@@H](C)C=C(C)[C@@]1(C)O: barrier 62.8 ± 0.4 kcal/mol   ΔE = 0.7 ± 0.4 kcal/mol  ([1,3] shift of a group)
→ CC1=C(C)[C@@]2(CO2)[C@H](C)C1: barrier 69.2 ± 0.4 kcal/mol   ΔE = 11.1 ± 0.4 kcal/mol
→ C=O.CC1=CC(C)C=C1C: barrier 72.4 ± 2.0 kcal/mol   ΔE = 20.9 ± 0.4 kcal/mol  (loss of formaldehyde)
→ CC1=C(C)[C@@H]2C[C@@H]2[C@H]1CO: barrier 77.0 ± 0.4 kcal/mol   ΔE = 11.5 ± 0.4 kcal/mol
→ C=C1C(C)=C(C)[C@@H](O)[C@H]1C: barrier 79.5 ± 2.1 kcal/mol   ΔE = -2.8 ± 0.4 kcal/mol  ([1,5] shift of a group)

# CC(O)(F)ON.COC(=N)Cl
→ CC(O)(F)ONC(=N)Cl.CO: barrier 57.2 ± 0.8 kcal/mol   ΔE = 3.5 ± 0.8 kcal/mol
→ CC(F)(ON)OC(=N)Cl.CO: barrier 66.2 ± 0.8 kcal/mol   ΔE = 13.8 ± 0.8 kcal/mol

# CC(=O)N(C)CCl
→ C=[N+](C)C(C)=O.[Cl-]: barrier 38.1 ± 0.5 kcal/mol   ΔE = 36.7 ± 0.5 kcal/mol  (dissociation)
→ C=C(O)N(C)CCl: barrier 66.5 ± 0.5 kcal/mol   ΔE = 22.1 ± 0.5 kcal/mol  ([1,3] hydrogen shift)
→ CO/C(C)=N/CCl: barrier 72.0 ± 0.5 kcal/mol   ΔE = 18.3 ± 0.5 kcal/mol  ([1,3] shift of a group)
→ C=C=O.CNCCl: barrier 75.7 ± 0.5 kcal/mol   ΔE = 38.5 ± 0.5 kcal/mol  (loss of ketene)
→ C/N=C(\C)OCCl: barrier 76.2 ± 0.5 kcal/mol   ΔE = 19.4 ± 0.5 kcal/mol  ([1,3] shift of a group)
→ CC1(O)CN1CCl: barrier 81.2 ± 0.5 kcal/mol   ΔE = 34.3 ± 0.5 kcal/mol
→ C/N=C\Cl.CC=O: barrier 90.8 ± 0.5 kcal/mol   ΔE = 34.2 ± 0.5 kcal/mol  (loss of acetaldehyde)
→ C=NC(C)=O.CCl: barrier 92.7 ± 0.5 kcal/mol   ΔE = 28.1 ± 0.5 kcal/mol  (loss of chloromethane)

# COC(=O)CS(=O)(=O)Cl.Oc1ccccc1
→ COC(=O)CS(=O)(O)(Cl)Oc1ccccc1: barrier 49.1 ± 1.1 kcal/mol   ΔE = 41.2 ± 1.1 kcal/mol  (addition)
→ COC(=O)[C@@H]([C@H]1CC=CC=C1O)S(=O)(=O)Cl: barrier 56.4 ± 1.1 kcal/mol   ΔE = 7.2 ± 1.1 kcal/mol  (addition)

# C#CCN(C)C(=O)F
→ C=C=CO/C(F)=N/C: barrier 55.0 ± 0.6 kcal/mol   ΔE = 25.4 ± 0.6 kcal/mol  ([3,3] sigmatropic shift)
→ C=C=C.C=NC(=O)F: barrier 60.3 ± 0.6 kcal/mol   ΔE = 25.8 ± 0.6 kcal/mol
→ C=C=CO/C(F)=N\C: barrier 61.2 ± 0.6 kcal/mol   ΔE = 29.4 ± 0.6 kcal/mol  ([3,3] sigmatropic shift)
→ C=C=CN(C)C(=O)F: barrier 75.1 ± 0.6 kcal/mol   ΔE = -3.8 ± 0.6 kcal/mol  ([1,3] shift of a group)
→ CN1CC(F)=CC1=O: barrier 88.0 ± 0.6 kcal/mol   ΔE = -26.7 ± 0.6 kcal/mol
→ CN1C=C=CC1(O)F: barrier 99.5 ± 0.6 kcal/mol   ΔE = 47.4 ± 0.6 kcal/mol

# C#[N+][O-].CP(C)CS(=O)(=O)Cl
→ C#N.CP(C)(=O)CS(=O)(=O)Cl: barrier 38.8 ± 0.8 kcal/mol   ΔE = -83.8 ± 0.8 kcal/mol  (substitution at oxygen)
→ C#[N+]OP(C)C.C=S(=O)([O-])Cl: barrier 59.3 ± 0.8 kcal/mol   ΔE = 56.3 ± 0.8 kcal/mol  (substitution at phosphorus)

# C=[N+](C)[O-].O=S(=O)(Cl)CCO
→ CN(O)COCCS(=O)(=O)Cl: barrier 21.1 ± 0.8 kcal/mol   ΔE = -11.9 ± 0.8 kcal/mol  (addition)
→ C=NO.COS(=O)(Cl)=CCO: barrier 93.2 ± 2.1 kcal/mol   ΔE = 45.6 ± 0.8 kcal/mol

# C1SN2NC12.C=C1PCC1=S
→ CC1=C(SC23CSN2N3)CP1: barrier 47.0 ± 0.8 kcal/mol   ΔE = -25.9 ± 0.8 kcal/mol  (addition)

# CCNC/C=N/OC
→ C=CNOC.CC=N: barrier 60.3 ± 0.6 kcal/mol   ΔE = 24.7 ± 0.6 kcal/mol
→ C=C.CO/N=C/CN: barrier 71.5 ± 0.6 kcal/mol   ΔE = 20.8 ± 0.6 kcal/mol  (loss of ethylene)
→ C.C=NC/C=N/OC: barrier 88.1 ± 2.1 kcal/mol   ΔE = 17.1 ± 0.6 kcal/mol  (loss of methane)

# COC(=O)CN(C)C(C)=O
→ CO/C([O-])=C\[N+](C)=C(\C)O: barrier 43.2 ± 0.7 kcal/mol   ΔE = 41.6 ± 0.7 kcal/mol  ([1,4] hydrogen shift)
→ C=C1OC(O)(OC)CN1C: barrier 62.0 ± 0.7 kcal/mol   ΔE = 30.9 ± 0.7 kcal/mol
→ C=C(O)N(C)CC(=O)OC: barrier 67.0 ± 0.7 kcal/mol   ΔE = 24.9 ± 0.7 kcal/mol  ([1,3] hydrogen shift)
→ CO/C(O)=C\N(C)C(C)=O: barrier 74.2 ± 0.7 kcal/mol   ΔE = 30.5 ± 0.7 kcal/mol  ([1,3] hydrogen shift)
→ COC(=O)C/N=C(\C)OC: barrier 74.9 ± 0.7 kcal/mol   ΔE = 17.8 ± 0.7 kcal/mol  ([1,3] shift of a group)
→ C=C([O-])[NH+](C)CC(=O)OC: barrier 76.9 ± 0.7 kcal/mol   ΔE = 40.0 ± 0.7 kcal/mol  ([1,3] hydrogen shift)

# C#[N+][O-].O=S(=O)(Cl)CCc1ccccc1
→ C#N.O=S1(Cl)(CCc2ccccc2)OO1: barrier 69.8 ± 1.1 kcal/mol   ΔE = 46.4 ± 1.1 kcal/mol